Calculated reaction path (electronic energies, gas phase; ±3 kJ/mol)

CC#COC1(CC)BC1 → CC=C=O.CCC1=CB1

Reactant (Å):
C -0.2 1.2 3.7
C -0.5 0.7 2.4
C -0.8 0.3 1.3
O -1.0 -0.2 0.1
C 0.1 -0.0 -0.8
C -0.2 -0.0 -2.2
C -0.9 -1.4 -2.6
B 1.4 0.7 -0.1
C 1.4 -0.8 -0.3
H 0.9 1.3 3.9
H -0.6 0.5 4.5
H -0.7 2.2 3.9
H 0.6 0.2 -2.8
H -0.9 0.8 -2.4
H -1.1 -1.3 -3.7
H -1.8 -1.5 -2.1
H -0.2 -2.2 -2.5
H 1.9 1.7 0.3
H 1.9 -1.3 -1.1
H 1.3 -1.4 0.6

Transition state (Å), 82 kJ/mol above it:
C -0.1 -0.1 3.5
C -0.4 0.2 2.1
C -1.0 0.6 1.1
O -1.3 0.9 -0.1
C 0.3 0.6 -1.0
C -0.3 0.2 -2.3
C -0.8 -1.2 -2.3
B 1.5 1.3 -0.5
C 1.3 -0.1 -0.1
H 1.0 -0.1 3.7
H -0.5 -1.1 3.8
H -0.5 0.6 4.2
H 0.5 0.3 -3.1
H -1.0 0.9 -2.6
H -1.2 -1.5 -3.3
H -1.6 -1.4 -1.6
H -0.0 -2.0 -2.1
H 2.1 2.3 -0.3
H 1.6 -1.1 -0.1
H 0.8 0.1 1.0

Product (Å), at -158 kJ/mol:
C -0.8 0.1 3.7
C -0.2 0.3 2.3
C -1.0 0.5 1.2
O -1.7 0.7 0.3
C 1.1 0.3 -1.5
C 0.0 0.2 -2.5
C -0.6 -1.1 -2.5
B 2.2 0.9 -0.7
C 1.7 -0.4 -0.5
H -0.4 0.8 4.3
H -0.5 -0.9 4.1
H -1.9 0.2 3.7
H 0.4 0.5 -3.5
H -0.7 1.0 -2.2
H -1.4 -1.2 -3.3
H -1.1 -1.4 -1.6
H 0.1 -1.9 -2.8
H 2.9 1.8 -0.4
H 1.6 -1.4 -0.1
H 0.8 0.2 2.1

Changing bonds at start, saddle and product (Å; atoms numbered as listed): O4–C5 1.45, 1.88, 3.36; C9–H20 1.09, 1.25, 2.82; C2–H20 3.32, 1.61, 1.08